[R]CC#N with methanol (addition): calculated barriers for 17 substituents R (electronic energies, gas phase; relative to separate molecules; lowest routes found; ±2 kJ/mol)

R = chloro: CO.N#CCCl → COC(=N)CCl

barrier relative to R = H, reaction energy (kJ/mol)
- acetamido  -11  -69
- chloro  -9  -76
- carboxy  -7  -69
- ethynyl  -7  -73
- 2-furyl  -6  -62
- methoxy  -6  -68
- trifluoromethyl  -4  -64
- trimethylsilyl  -4  -47
- ethyl  -2  -50
- methoxymethyl  -1  -51
- cyclobutyl  -1  -49
- isopropenyl  0  -56
- H  0  -51
- dimethylamino  1  -59
- 2-hydroxyethyl  2  -48
- formyl  2  -62
- benzyl  3  -54
(R = H: 219 kJ/mol)